Calculated reaction energies (gas phase, no zero-point energy; relative to the pair in contact; products in contact; from a machine-learned potential, ±2 kJ/mol)

# O=C=CCc1ccco1.O=[N+]=O

| product | reaction energy (kJ/mol) | kind |
|---|---|---|
| O=[N+]([O-])O/C=C/C=C1\C=CC=[O+]1 | -143 | addition |

---

# C=C[O-].CC(=C=O)[Si](C)(C)C

| product | reaction energy (kJ/mol) | kind |
|---|---|---|
| C/C(=C(/[O-])CC=O)[Si](C)(C)C | -84 | addition |

---

# C[S-].O=C=CCC=O

| product | reaction energy (kJ/mol) | kind |
|---|---|---|
| CS.O=C=C/C=C\[O-] | -3 | hydrogen transfer between molecules |
| C#C[O-].CSCC=O | 27 | substitution at carbon |
| O=C=CCC(O)C[S-] | -78 | addition |